Calculated reaction energies (electronic energies, gas phase; products apart; machine-learned potential, ±0.03 eV)

CC1=CC1(O)/C=C(/O)S

| product | reaction energy (eV) |
|---|---|
| CC1=CC/1=C\C(O)=S.O | -0.36 |
| C=C(C)/C(O)=C/C(O)=S | -2.63 |
| C/C=C/C(=O)/C=C(/O)S | -2.12 |
| C=C(C)C(=O)/C=C(/O)S | -2.10 |
| CC1=CC1(O)C=C=O.S | 0.57 |